Isomers, calculated energies in kcal/mol (gas phase, electronic energies; best shapes found; ±0.6 kcal/mol)

isomer,energy
C=CCC1BCC1=O,0.0
B/C=C(\O)C1CC1=C,16.7
BCC(=O)C1CC1=C,17.4
BC/C(O)=C/CC#C,24.9
BC/C(O)=C1/CC1=C,35.6

isomer,energy
C/C(=C/SF)C(N)=O,0.0
CC1=C(N)OSC1F,19.2
C/C(=C/SF)C(=N)O,22.2

isomer,energy
N=C=NCC(=O)C=C=O,0.0
NC1=NCC(=C=C=O)O1,1.8
N=C1NCC(=C=C=O)O1,6.3
O=C1C#CCNC(=O)N1,10.4
N#CNCC(O)=C=C=O,17.3
N=C=NCC(O)=C=C=O,18.5
N=C(O)NC=C=C=C=O,28.3

isomer,energy
C/C(O)=C(\C)SCO,0.0
CC(=S)C(C)OCO,7.7
C/C(S)=C(\C)OCO,8.6